Isomers, calculated energies in kcal/mol (gas phase, no zero-point energy; best shapes found; machine-learned potential, ±0.5 kcal/mol)

isomer,energy
CB1CNC=CN1,0
CB1CN/C1=C/N,55
CB1CNC1C=N,57
C[BH-]1C[NH+]=C1C=N,64
CBCNC=C=N,73
C=BC(C=N)NC,80